Calculated barriers (gas phase, electronic energies; closed-shell steps only; from a machine-learned potential)

From CCC1(C)NSCC(C)=C1C

| product | barrier (kcal/mol) | kind |
|---|---|---|
| CC.CC1=NSCC(C)=C1C | 103.1 ± 0.8 | loss of ethane |
| C.CCC1=NSCC(C)=C1C | 103.5 ± 0.8 | loss of methane |

From NC[C@@H]1CC(=O)[C@@]1(O)F

| product | barrier (kcal/mol) | kind |
|---|---|---|
| F.NCC1CC(=O)C1=O | 46.5 ± 0.6 | loss of hydrogen fluoride |
| C=C=O.NC/C=C(\O)F | 47.3 ± 0.6 | retro-[2+2] cycloaddition |
| N/C=C\C/C(O)=C(/O)F | 52.9 ± 0.6 |  |
| C[C@H]1CNC(=O)[C@@]1(O)F | 58.5 ± 0.6 |  |
| C=CCN.O=C=C(O)F | 60.9 ± 0.7 | retro-[2+2] cycloaddition |
| F.NCC1=C(O)C(=O)C1 | 62.6 ± 0.6 | loss of hydrogen fluoride |

From N=C=C/N=C/N

| product | barrier (kcal/mol) | kind |
|---|---|---|
| N#C/C=N\CN | 40.6 ± 0.4 | [1,5] hydrogen shift |
| NC1N=CC=N1 | 61.9 ± 0.4 |  |
| N#C/C=N/CN | 82.9 ± 0.5 | [1,5] hydrogen shift |

From CC[C@@](C)(CO)O[Si@@H](O)S

| product | barrier (kcal/mol) | kind |
|---|---|---|
| C/C=C(/C)CO.O[SiH](O)S | 63.2 ± 0.7 |  |
| CCC(C)(C)O[Si](O)(O)S | 72.7 ± 0.7 |  |

From CC/C(N)=N/C=C/OC

| product | barrier (kcal/mol) | kind |
|---|---|---|
| CCC(=N)/N=C\COC | 36.4 ± 0.7 | [1,5] hydrogen shift |
| CC=C=N/C=C/OC.N | 82.8 ± 0.6 | loss of ammonia |

From C#CC1SCSN(C)C1=O

| product | barrier (kcal/mol) | kind |
|---|---|---|
| C=C=CC(=O)N(C)SC=S | 46.2 ± 0.8 |  |
| C#CC(SC=S)/C(O)=N/C | 64.0 ± 0.7 |  |
| CN1SCSc2ccoc21 | 69.1 ± 0.7 |  |
| C#CC(SC=S)C(=O)NC | 70.8 ± 0.7 |  |
| CN1SCSC2=C=COC21 | 75.7 ± 0.7 |  |